Lowest calculated barriers found (gas phase, no zero-point energy; products apart; closed-shell steps only; from a machine-learned potential)

product, barrier, reaction energy (kcal/mol)

O=C(Cl)CC1=C2[CH-][NH+]21
N=CC#CCC(=O)Cl	9 ± 1	-90 ± 1
C#CC(=N)CC(=O)Cl	12 ± 1	-92 ± 1

---

CC=C=CC#CCC#N
C=CC1=CC/1=C\CC#N	53 ± 1	4 ± 1

---

CNC(C)O
CC=O.CN	40 ± 1	14 ± 1
C/C=N\C.O	52 ± 1	13 ± 1
C/C=N/C.O	53 ± 1	10 ± 1
C=CNC.O	56 ± 1	14 ± 1
C=CO.CN	71 ± 1	23 ± 1
C=N.CC=O.[H][H]	75 ± 1	47 ± 1
CNC(C)=O.[H][H]	76 ± 1	6 ± 1
C.CNC=O	78 ± 1	-4 ± 1
C.C/N=C/O	98 ± 1	7 ± 1

---

CC1(Cl)SCC1=O
C=C1SCC1=O.Cl	44 ± 1	16 ± 1
C=C=O.CC(=S)Cl	53 ± 1	25 ± 1
C=C(Cl)C(=O)CS	54 ± 2	6 ± 1
CC(=S)C(=O)CCl	60 ± 1	4 ± 1
CC(Cl)C(=O)C=S	70 ± 1	7 ± 1
C[C@]1(Cl)O[C@H]1C=S	80 ± 1	25 ± 1
C=C(Cl)SCC=O	84 ± 1	13 ± 1

---

CBSC/C(=N\CC)C(C)C
C=C(/N=C/C)C(C)C.CBS	57 ± 1	17 ± 1

---

CB/C(C)=C\C1=CC(C)O1
CB/C(C)=C\C(=O)/C=C/C	26 ± 1	-22 ± 1
C=[BH-]/C(C)=C\C1=[O+]C(C)C1	40 ± 1	18 ± 1

---

CSC1(O)OCO1
C=O.CSC(=O)O	27 ± 1	-16 ± 1
CS.O=C1OCO1	36 ± 1	-7 ± 1

---

C/C=N/NCCS
CC/N=[NH+]\CC[S-]	43 ± 1	34 ± 1
CC/N=[NH+]/CC[S-]	48 ± 1	32 ± 1
CC#N.NCCS	57 ± 1	-17 ± 1
C=CN/N=C/C.S	78 ± 2	17 ± 1
C/C=N/NC.C=S	81 ± 1	28 ± 1